[3,3] sigmatropic shift, calculated reaction energy (gas phase, electronic energies; closed-shell steps only; machine-learned potential, ±3 kJ/mol)

(reaction energy; kJ/mol)
CC(=O)OO/C=C(/C)O | CC(=O)OC(C)(O)C=O | -294
C#COC(C)(C)/C(C)=C/O | CC(C)=C(C)C(O)C=C=O | -140
C#CC(=S)OC1=NCCC1 | O=C1CCCN1C=C=C=S | -135
CC(=C=O)O/C(F)=C(/C)F | CC#COC(C)(F)C(=O)F | -39
C=NC(=C)CC#CCC | C=C=NCC(=C=C)CC | +26
C=C=CC1C/C1=C(\C)CO | C=C1C=CC(=C)C1(C)CO | -227
C=NC(C)O/N=C/SC | C/C=N/CC(N=O)SC | +35
C[C@H](Br)C=C=C[C@H](C)C1=C[SiH2]1 | C#C[C@@H]([C@H](C)Br)[C@@H]1[SiH2]/C1=C/C | +29
C=C(C)CC(C)C(=O)Br | C=C(C)CO/C(Br)=C\C | +122
C=NC(C)(F)C(Cl)=C=O | C/C(F)=N/COC#CCl | +139
C=NC(C)(F)C(Cl)=C=O | C/C(F)=N\COC#CCl | +151
C=C(C)C1C=CC=CC1=O | CC1=CC=CC(C=C=O)C1 | +29